Lowest calculated barriers found (electronic energies, gas phase; products apart; closed-shell steps only; machine-learned potential)

Reactions of C=C1SC(O)C=CN1N

| product | barrier (kcal/mol) | reaction energy (kcal/mol) | kind |
|---|---|---|---|
| CC(=S)N(N)/C=C\C=O | 36.8 ± 0.6 | -6.1 ± 0.6 |  |
| C=C(S)N(N)/C=C\C=O | 57.7 ± 0.6 | 8.2 ± 0.6 |  |
| C=C([S-])/[N+](N)=C\CC=O | 59.9 ± 0.7 | 23.9 ± 0.6 |  |

Reactions of CC(N)C(F)(F)N(C)C#CCl

| product | barrier (kcal/mol) | reaction energy (kcal/mol) | kind |
|---|---|---|---|
| C[C@H]1N[C@H](Cl)[C]N(C)C1(F)F | 55.9 ± 2.1 | -10.1 ± 0.8 |  |
| C=CC(F)(F)N(C)C#CCl.N | 74.9 ± 0.8 | 20.7 ± 0.8 | loss of ammonia |
| CN(C#CCl)[C@H](F)[C@@](C)(N)F | 90.4 ± 0.8 | 1.5 ± 0.8 |  |

Reactions of CC(O)/C(F)=C(\O)C=C=N

| product | barrier (kcal/mol) | reaction energy (kcal/mol) | kind |
|---|---|---|---|
| C/C=C(/F)C(=O)C=C=N.O | 33.3 ± 0.7 | -1.8 ± 0.7 | loss of water |
| CC(O)/C(F)=C(\[O-])CC#[NH+] | 61.3 ± 0.7 | 36.0 ± 0.7 | [1,3] hydrogen shift |
| C/C=C(F)/C(O)=C\C(=N)O | 62.7 ± 0.7 | -22.1 ± 0.7 | [1,5] shift of a group |

Reactions of C=C=C1CNC(C)C1

| product | barrier (kcal/mol) | reaction energy (kcal/mol) | kind |
|---|---|---|---|
| C=CC(=C)C/N=C/C | 68.9 ± 0.6 | -3.6 ± 0.6 |  |
| C=C=C(CN)CC=C | 71.5 ± 0.6 | 14.3 ± 0.6 |  |
| C=CC(=C)CC(C)=N | 75.4 ± 2.1 | -11.3 ± 0.6 |  |
| C.C=C=C1CC=NC1 | 85.7 ± 2.1 | 12.5 ± 0.6 | loss of methane |
| C=C=CCC(C)N=C | 102.5 ± 0.6 | 13.1 ± 0.6 |  |

Reactions of C/N=C1/CCC(=N)OC1C

| product | barrier (kcal/mol) | reaction energy (kcal/mol) | kind |
|---|---|---|---|
| C=C/C(CCC(N)=O)=N\C | 51.2 ± 0.7 | -5.8 ± 0.7 |  |
| C/N=C(/CCC#N)C(C)O | 59.9 ± 0.7 | 2.5 ± 0.7 |  |
| CNC1=CCC(=N)OC1C | 67.4 ± 0.7 | 0.9 ± 0.7 | [1,3] hydrogen shift |
| C/N=C(/CCC=N)C(C)=O | 84.1 ± 0.7 | 11.7 ± 0.7 |  |
| C/N=C1/CCOC1C.[C-]#[NH+] | 114.9 ± 0.7 | 38.5 ± 0.7 |  |

Reactions of CN(N)C(C)(C[SiH3])CP

| product | barrier (kcal/mol) | reaction energy (kcal/mol) | kind |
|---|---|---|---|
| C/C(=C\P)C[SiH3].CNN | 66.4 ± 0.6 | 18.2 ± 0.6 |  |
| C=NC(C)(C[SiH3])CP.N | 68.2 ± 2.1 | -9.0 ± 0.6 | loss of ammonia |
| C=C(C[SiH3])CP.CNN | 74.4 ± 0.6 | 20.0 ± 0.6 |  |
| CN1[SiH2]CC1(C)CP.N | 85.0 ± 2.1 | -28.4 ± 0.6 | loss of ammonia |
| C[SiH2]C(C)(CP)N(C)N | 94.7 ± 0.6 | -5.9 ± 0.6 |  |